Computed reactions and their energies (electronic energies, gas phase; reactants and products apart; closed-shell steps only; from a machine-learned potential)

{
  "reactant": "P[C@@]12ON1[C@H]2/N=C/S",
  "reactions_kcal_mol": [
    {
      "product": "PC1(/C=N/C=[SH+])[N-]O1",
      "reaction_energy": 13,
      "error": 2,
      "type": "ring opening"
    },
    {
      "product": "O=C(P)/N=C\\N=C\\S",
      "reaction_energy": -79,
      "error": 1
    },
    {
      "product": "P[C@@]12ON1[C@H]2NC=S",
      "reaction_energy": -7,
      "error": 1,
      "type": "[1,3] hydrogen shift"
    }
  ]
}

* * *

{
  "reactant": "C=C1CC(S)OC(OC)=C1N",
  "reactions_kcal_mol": [
    {
      "product": "C=C(CC=S)C(N)C(=O)OC",
      "reaction_energy": -6,
      "error": 1
    },
    {
      "product": "C=C(CC=S)/C(N)=C(\\O)OC",
      "reaction_energy": 17,
      "error": 1
    },
    {
      "product": "C=C(C)/C(N)=C(/OC)OC=S",
      "reaction_energy": 17,
      "error": 1
    },
    {
      "product": "CO[C@@]12C[C@@H](C[C@H](S)O1)C2=N",
      "reaction_energy": 15,
      "error": 1
    }
  ]
}

* * *

{
  "reactant": "C#C[C@@H](SNCC)[C@H](C)C#N",
  "reactions_kcal_mol": [
    {
      "product": "C=C=CC(C)C#N.CCN=S",
      "reaction_energy": 33,
      "error": 2
    },
    {
      "product": "CC=C=NC=C=CSNCC",
      "reaction_energy": 30,
      "error": 1,
      "type": "[3,3] sigmatropic shift"
    },
    {
      "product": "C#C[C@@H](S)[C@H](C)C#N.CC=N",
      "reaction_energy": 9,
      "error": 1
    },
    {
      "product": "C=C1[C@H]([C@H](C)C#N)SN[C@@H]1C",
      "reaction_energy": -29,
      "error": 1
    },
    {
      "product": "CC#C/N=C\\C=C\\SNCC",
      "reaction_energy": 16,
      "error": 1
    },
    {
      "product": "CCNSC1C=CN=C=C1C",
      "reaction_energy": 25,
      "error": 1
    }
  ]
}

* * *

{
  "reactant": "O=C1S[C@@H]2S[C@@H]12",
  "reactions_kcal_mol": [
    {
      "product": "O=C=CSC=S",
      "reaction_energy": -69,
      "error": 1
    }
  ]
}

* * *

{
  "reactant": "C=CC(F)(F)/C=C\\C",
  "reactions_kcal_mol": [
    {
      "product": "C=C[C@@H]1[C@H](C)C1(F)F",
      "reaction_energy": 11,
      "error": 1
    },
    {
      "product": "C[C@@H]1C[C@H]2[C@@H]1C2(F)F",
      "reaction_energy": 16,
      "error": 1
    },
    {
      "product": "C=C/C=C(\\F)C=C.F",
      "reaction_energy": 11,
      "error": 1,
      "type": "loss of hydrogen fluoride"
    },
    {
      "product": "C=CC1CCC1(F)F",
      "reaction_energy": -1,
      "error": 1
    },
    {
      "product": "C=C=C(F)/C=C\\C.F",
      "reaction_energy": 32,
      "error": 1,
      "type": "loss of hydrogen fluoride"
    }
  ]
}

* * *

{
  "reactant": "CC(C)(O)/N=C(\\PO)N(N)S",
  "reactions_kcal_mol": [
    {
      "product": "CC(C)(O)/N=C(\\PO)N([NH3+])[S-]",
      "reaction_energy": 16,
      "error": 1,
      "type": "[1,3] hydrogen shift"
    }
  ]
}

* * *

{
  "reactant": "C=NCC#CC(=C)O",
  "reactions_kcal_mol": [
    {
      "product": "C#N.C=C=CC(=C)O",
      "reaction_energy": -3,
      "error": 1,
      "type": "loss of hydrogen cyanide"
    },
    {
      "product": "OC1=C=C2CN2CC1",
      "reaction_energy": 29,
      "error": 1
    },
    {
      "product": "O=C1C#CCNCC1",
      "reaction_energy": -4,
      "error": 1
    },
    {
      "product": "C=NCC#CC(C)=O",
      "reaction_energy": -11,
      "error": 1,
      "type": "[1,3] hydrogen shift"
    },
    {
      "product": "C=C(O)C1=CC=NC1",
      "reaction_energy": -44,
      "error": 1
    },
    {
      "product": "C=NC/C=C1/OC1=C",
      "reaction_energy": 18,
      "error": 1
    }
  ]
}

* * *

{
  "reactant": "CN1C(F)NCC1(O)O",
  "reactions_kcal_mol": [
    {
      "product": "CN1C=NCC1(O)O.F",
      "reaction_energy": 9,
      "error": 1,
      "type": "loss of hydrogen fluoride"
    },
    {
      "product": "CN1C(=O)CNC1F.O",
      "reaction_energy": -7,
      "error": 1,
      "type": "loss of water"
    },
    {
      "product": "CNC(F)NCC(=O)O",
      "reaction_energy": -5,
      "error": 1
    },
    {
      "product": "CNC(O)(O)C/N=C/F",
      "reaction_energy": 12,
      "error": 1
    },
    {
      "product": "CNC(F)N(C)C(=O)O",
      "reaction_energy": -12,
      "error": 1
    }
  ]
}

* * *

{
  "reactant": "NC1(N=C=NBO)CC1",
  "reactions_kcal_mol": [
    {
      "product": "N#CNBO.N=C1CC1",
      "reaction_energy": 22,
      "error": 1
    },
    {
      "product": "N=C1CC1.N=C=NBO",
      "reaction_energy": 28,
      "error": 1
    }
  ]
}

* * *

{
  "reactant": "C[C@@H]1CC(=N)[C@]1([SiH3])S",
  "reactions_kcal_mol": [
    {
      "product": "CCCC(=N)C([SiH3])=S",
      "reaction_energy": -4,
      "error": 1
    }
  ]
}

* * *

{
  "reactant": "CPC=C=S.CSCC(C)=O",
  "reactions_kcal_mol": [
    {
      "product": "C/P=C\\C(=S)C(C)(O)CSC",
      "reaction_energy": -13,
      "error": 1,
      "type": "addition"
    },
    {
      "product": "C=C(CSC)OC(=S)CPC",
      "reaction_energy": -13,
      "error": 1,
      "type": "addition"
    },
    {
      "product": "CSCC(C)OP(C)C=C=S",
      "reaction_energy": -24,
      "error": 1,
      "type": "addition"
    }
  ]
}

* * *

{
  "reactant": "C[C@@H]1P[C@H]2CN(C)N1CO2",
  "reactions_kcal_mol": [
    {
      "product": "CC1P=CCN(C)N1CO",
      "reaction_energy": 6,
      "error": 1
    },
    {
      "product": "C[C-]1PC2C[NH+](C)N1CO2",
      "reaction_energy": 61,
      "error": 1,
      "type": "hydrogen shift"
    },
    {
      "product": "CC1N2CO[PH]1=CCN2C",
      "reaction_energy": 15,
      "error": 1,
      "type": "[1,2] shift of a group"
    },
    {
      "product": "C=NC[C@H]1OCN[C@H](C)P1",
      "reaction_energy": -11,
      "error": 1
    }
  ]
}